Calculated reaction energies (gas phase, no zero-point energy; reactants and products apart; machine-learned potential, ±3 kJ/mol)

Reactions of C/C(C=S)=C(\C)C(N)N
→ C/C(=C/[S-])[C@@]1(C)[NH2+][C@H]1N: reaction energy 82 kJ/mol
→ CC(=C/SN)/C(C)=C/N: reaction energy 21 kJ/mol
→ C/C(C=N)=C(\C)C=S.N: reaction energy 51 kJ/mol
→ C=C(C=S)/C(C)=C/N.N: reaction energy 57 kJ/mol


Reactions of C/N=C(\N)O.C=C=CC1SS1
→ C=C[C@@H](C1SS1)[C@@](N)(O)N=C: reaction energy -82 kJ/mol
→ C=C[C@@H](C1SS1)[C@](N)(O)N=C: reaction energy -76 kJ/mol
→ C=NC(N)(O)/C(C)=C/C1SS1: reaction energy -90 kJ/mol


Reactions of N.O=C(O)CCC(=O)O
→ NC1(O)CCC(O)(O)O1: reaction energy 38 kJ/mol
→ NC(O)(O)CCC(=O)O: reaction energy 12 kJ/mol
→ NC(=O)CCC(=O)O.O: reaction energy -9 kJ/mol


Reactions of C=CO.NC(=O)CC(=O)O
→ NC(O)(CC=O)CC(=O)O: reaction energy -36 kJ/mol
→ NC(=O)CC(O)(O)CC=O: reaction energy -48 kJ/mol
→ CC(O)O/C(N)=C/C(=O)O: reaction energy -42 kJ/mol
→ CC(O)OC(=O)CC(N)=O: reaction energy -97 kJ/mol
→ CC(O)O/C(O)=C\C(N)=O: reaction energy 3 kJ/mol
→ CC(O)OC(=N)CC(=O)O: reaction energy -42 kJ/mol
→ NC(=O)/C=C(/O)OCCO: reaction energy 52 kJ/mol
→ NC(CC(=O)O)OCC=O: reaction energy 36 kJ/mol